Loss of hydrogen fluoride, calculated (electronic energies, gas phase; products apart; closed-shell steps only; ±3 kJ/mol)

(barrier, reaction energy; kJ/mol)
CC(F)(C#CCl)C1CC1>>CC(C#CCl)=C1CC1.F  280  +85
COC(=N)[C@@](C)(S)[C@@H](O)F>>COC(=N)C(C)(S)C=O.F  200  +45
C=C(C)C(F)(C=O)OC=N>>C=C(C)c1oc[nH+]c1[O-].F  306  +16
CC1=C(OC(C)F)CC1>>C=COC1=C(C)CC1.F  239  +94
C[C@@H]1O[C@](F)(CS)CS1>>CC1O/C(=C\S)CS1.F  225  +86
CC(C)=C(F)C=O>>CC1=C(C=O)C1.F  439  +181